[1,3] shift of a group, calculated barrier and reaction energy (electronic energies, gas phase; closed-shell steps only; from a machine-learned potential)

barrier, reaction energy in kJ/mol
C[SiH](N)C#CCC=S | C=C=C(C=S)[SiH](C)N | 230 ± 2 | -6 ± 2
SC/C=C1/CCCS1 | C=CC1(S)CCCS1 | 230 ± 9 | 22 ± 2
CCC(C)(C)C#CBr | CCC(C)=C=C(C)Br | 336 ± 9 | -45 ± 2
N#CO/C(F)=C1\NS1 | N#COC1(F)SC1=N | 94 ± 9 | -110 ± 2
OC/N=C(\Cl)OBr | O=C(Cl)N(Br)CO | 95 ± 9 | -115 ± 2
COCN(CBr)C1=COCC1 | COCN(CBr)C1(C=O)CC1 | 234 ± 9 | 20 ± 3